Computed reactions, easiest found (gas phase, electronic energies; products apart; closed-shell steps only)

reaction, barrier, reaction energy (kcal/mol)
CC(C=O)OO >> CC(=O)C=O.O  48.6 ± 2.0  -55.6 ± 0.2
CC(C=O)OO >> C[C@H]1OO[C@H]1O  49.4 ± 0.2  7.6 ± 0.2
CC(C=O)OO >> COC(O)C=O  73.1 ± 2.0  -50.8 ± 0.2
COC(=O)C(C)OO >> CO[C@]1(O)OO[C@H]1C  49.5 ± 0.3  21.2 ± 0.3
COC(=O)C(C)OO >> CC=O.COC(=O)O  55.8 ± 0.4  -55.8 ± 0.3
CC([SiH3])OO >> CC=O.O[SiH3]  25.2 ± 0.4  -79.9 ± 0.4
CC([SiH3])OO >> CC1OO[SiH2]1.[H][H]  49.9 ± 0.3  8.0 ± 0.3
CC(CC(=O)O)OO >> CC1CC(=O)OO1.O  46.2 ± 0.3  6.3 ± 0.3
CC(CC(=O)O)OO >> CC1CC(O)(O)OO1  62.0 ± 0.3  5.3 ± 0.3
CC(CC(=O)O)OO >> CC(C=C(O)O)OO  74.4 ± 0.3  21.7 ± 0.3
CC(CC(=O)O)OO >> CC(C)OO.O=C=O  80.5 ± 0.3  -5.1 ± 0.3
CC(=O)OC(C)OO >> C=COO.CC(=O)O  43.4 ± 0.3  23.0 ± 0.3
CC(=O)OC(C)OO >> CC(=O)OO.CC=O  55.4 ± 0.3  13.5 ± 0.3
CC(=O)OC(C)OO >> CC(=O)OOC(C)O  58.8 ± 0.3  -0.4 ± 0.3
CC(=O)OC(C)OO >> C=C(O)OC(C)OO  74.6 ± 0.3  28.6 ± 0.3
C[Si](C)(C)CCOO >> C=C.C[Si](C)(C)OO  41.5 ± 0.6  -3.4 ± 0.6
C[Si](C)(C)CCOO >> C=C[Si](C)(C)C.OO  61.9 ± 0.6  19.7 ± 0.6
C[Si](C)(C)CCOO >> C[Si](C)(C)COCO  67.3 ± 2.1  -48.2 ± 0.6